Calculated reactions (electronic energies, gas phase; reactants and products apart; machine-learned potential)

reactant: N=C[C:1]1(Cl)C2=C(C2)[O:3][C:2]1=O
product: N=C/[C:1](Cl)=C1/CC1=[O:3].[O+]#[C-:2]
bonds: broken C1–C2, C2–O3
reaction energy: -21 ± 1 kcal/mol
barrier: 22 ± 1 kcal/mol

reactant: N=C[C:1]1([Cl:2])C(=O)OC2=C1[CH2:3]2
product: N=C[C:1]1=C2C(=[CH:3]2)OC1=O.[ClH:2]
bonds: broken C1–Cl2, C3–H4; formed Cl2–H4
reaction energy: +4 ± 1 kcal/mol
barrier: 46 ± 1 kcal/mol

reactant: O=C1OC2=[C:3]([C:2]1(Cl)C=[NH:1])[CH2:4]2
product: O=C(OC1=[C:3]=[CH:4]1)/[C:2](Cl)=C\[NH2:1]
bonds: broken C2–C3, C4–H5; formed N1–H5
reaction energy: +1 ± 1 kcal/mol
barrier: 51 ± 1 kcal/mol

reactant: CC1=[CH:1]C(Cl)([N:2]=[O:3])C[CH2:4]1
product: CC1=[CH:4]C[C@]2(Cl)[C@H:1]1[N:2]2[OH:3]
bonds: broken C4–H5; formed C1–N2, O3–H5
reaction energy: +11 ± 1 kcal/mol
barrier: 37 ± 1 kcal/mol

reactant: CC1=C[C:1](N=O)([Cl:2])C[CH2:3]1
product: CC1=[CH:3]C[C:1](N=O)=C1.[ClH:2]
bonds: broken C1–Cl2, C3–H4; formed Cl2–H4
reaction energy: +11 ± 2 kcal/mol
barrier: 41 ± 2 kcal/mol

reactant: CC1=C[C:1](Cl)([N:2]=O)[CH2:3]C1
product: CC1=C[C:1](Cl)=[CH:3]C1.O=[NH:2]
bonds: broken C1–N2, C3–H4; formed N2–H4
reaction energy: +26 ± 1 kcal/mol
barrier: 45 ± 1 kcal/mol

reactant: C[C:1]1=C[C:2](N=O)([Cl:3])CC1
product: C[C:1]1([Cl:3])C=[C:2](N=O)CC1
bonds: broken C2–Cl3; formed C1–Cl3
reaction energy: -2 ± 2 kcal/mol
barrier: 47 ± 2 kcal/mol

reactant: ClC1([N:3]=[O:4])CCC([CH3:1])=[CH:2]1
product: Cl[C@@]12CCC(=[CH2:1])[C@@H:2]1[N:3]2[OH:4]
bonds: broken C1–H5; formed C2–N3, O4–H5
reaction energy: +10 ± 1 kcal/mol
barrier: 49 ± 1 kcal/mol

reactant: C[C@H]1C[O:1][C@:2](C)([NH:3]S)C1
product: CC(C[OH:1])C/[C:2](C)=[N:3]\S
bonds: broken O1–C2, N3–H4; formed O1–H4
reaction energy: +5 ± 1 kcal/mol
barrier: 54 ± 1 kcal/mol

reactant: C[C@H]1C[O:1][C@@:2](NS)([CH3:3])C1
product: CC(C[OH:1])C[C:2](NS)=[CH2:3]
bonds: broken O1–C2, C3–H4; formed O1–H4
reaction energy: +12 ± 1 kcal/mol
barrier: 59 ± 1 kcal/mol

reactant: C[C@H]1CO[C@:1](C)([NH:2]S)[CH2:3]1
product: CC1CO[C:1](C)=[CH:3]1.S[NH2:2]
bonds: broken C1–N2, C3–H4; formed N2–H4
reaction energy: +20 ± 1 kcal/mol
barrier: 69 ± 1 kcal/mol

reactant: C[C@@]1(NS)C[C@@H:1](C)[CH2:2][O:3]1
product: CC(C[C:1](C)=[CH2:2])(NS)[OH:3]
bonds: broken C1–H4, C2–O3; formed O3–H4
reaction energy: +8 ± 1 kcal/mol
barrier: 86 ± 1 kcal/mol

reactant: CN1C2=[CH:3]O[CH:4]=C21.CP/[CH:1]=[C:2]1/CO1
product: CP[C@@H:1]1[C@@:2]2(CO2)[C@H:3]2O[C@@H:4]1C1=C2N1C
bonds: formed C1–C4, C2–C3
reaction energy: -38 ± 1 kcal/mol
barrier: 13 ± 1 kcal/mol

reactant: C/C(C#[CH:1])=C(\N)C(CN)=[CH2:2]
product: CC1=C=[CH:1][CH2:2]C(CN)=C1N
bonds: formed C1–C2
reaction energy: +10 ± 1 kcal/mol
barrier: 38 ± 1 kcal/mol

reactant: SC1=C2C[O:1][CH:2]2CO1
product: [SH+]=C1OC[CH:2]=C1C[O-:1]
bonds: broken O1–C2
reaction energy: +13 ± 2 kcal/mol
barrier: 29 ± 1 kcal/mol

reactant: S[C:1]1=C2C(CO1)[O:3][CH2:2]2
product: S[C@@:1]12OC[C@@H](C1=[CH2:2])[O:3]2
bonds: broken C2–O3; formed C1–O3
reaction energy: -2 ± 1 kcal/mol
barrier: 30 ± 1 kcal/mol

reactant: C1OC([SH:1])=[C:2]2COC12
product: C1OC(=[S:1])[C@H:2]2CO[C@@H]12
bonds: broken S1–H3; formed C2–H3
reaction energy: -31 ± 1 kcal/mol
barrier: 36 ± 1 kcal/mol

reactant: C1OC2C[O:3][C:2]([SH:1])=C12
product: C1OC(C[OH:3])C1=[C:2]=[S:1]
bonds: broken S1–H4, C2–O3; formed O3–H4
reaction energy: -3 ± 1 kcal/mol
barrier: 40 ± 1 kcal/mol

reactant: SC1=C2C(CO1)[O:2][CH2:1]2
product: [SH+]=C1OCC([O-:2])C1=[CH2:1]
bonds: broken C1–O2
reaction energy: +19 ± 1 kcal/mol
barrier: 54 ± 2 kcal/mol